Easiest reactions found, calculated (gas phase, electronic energies; relative to separate molecules; products apart, ions in contact; closed-shell steps only)

{
  "reactant": "CC(Br)c1ccc(C(F)(F)F)cc1",
  "reactions_kj_mol": [
    {
      "product": "Br.C=Cc1ccc(C(F)(F)F)cc1",
      "barrier": 210,
      "reaction_energy": 84,
      "error": 4,
      "type": "loss of hydrogen bromide"
    },
    {
      "product": "FC(F)(F)c1ccc(CCBr)cc1",
      "barrier": 287,
      "reaction_energy": 3,
      "error": 4
    },
    {
      "product": "FC(F)(F)[C@H]1C=C[C@@]2(C=C1)C[C@@H]2Br",
      "barrier": 377,
      "reaction_energy": 172,
      "error": 4
    }
  ]
}

{
  "reactant": "C#N.O=CCCBr",
  "reactions_kj_mol": [
    {
      "product": "N=CO/C=C\\CBr",
      "barrier": 156,
      "reaction_energy": -13,
      "error": 2,
      "type": "addition"
    },
    {
      "product": "[C-]#[N+]C(O)CCBr",
      "barrier": 190,
      "reaction_energy": 0,
      "error": 2,
      "type": "addition"
    },
    {
      "product": "C=NC(=O)CCBr",
      "barrier": 269,
      "reaction_energy": -59,
      "error": 2,
      "type": "addition"
    }
  ]
}

{
  "reactant": "Br.CSC(C)Br",
  "reactions_kj_mol": [
    {
      "product": "CBr.CC(S)Br",
      "barrier": 261,
      "reaction_energy": 20,
      "error": 2
    }
  ]
}

{
  "reactant": "C=CC(P)(BC)C(=C)F",
  "reactions_kj_mol": [
    {
      "product": "BC.C=CC(=P)C(=C)F",
      "barrier": 120,
      "reaction_energy": 144,
      "error": 3
    },
    {
      "product": "C=C=C(P)C=C.CBF",
      "barrier": 121,
      "reaction_energy": -34,
      "error": 3
    },
    {
      "product": "C=C(F)C1(P)CCB1C",
      "barrier": 152,
      "reaction_energy": -21,
      "error": 3
    },
    {
      "product": "C=C(F)/C(=C/C)PBC",
      "barrier": 185,
      "reaction_energy": -27,
      "error": 3
    },
    {
      "product": "C=C[C@@]1(BC)P[C@]1(C)F",
      "barrier": 256,
      "reaction_energy": -12,
      "error": 3
    },
    {
      "product": "C#C.CB/C(P)=C(\\C)F",
      "barrier": 264,
      "reaction_energy": 136,
      "error": 3,
      "type": "loss of acetylene"
    }
  ]
}

{
  "reactant": "CC1=C(Br)C=CC1C",
  "reactions_kj_mol": [
    {
      "product": "CC1=CC=C(Br)C1C",
      "barrier": 125,
      "reaction_energy": 1,
      "error": 2,
      "type": "[1,5] hydrogen shift"
    },
    {
      "product": "CC1(C)C=CC=C1Br",
      "barrier": 191,
      "reaction_energy": 6,
      "error": 2,
      "type": "[1,5] shift of a group"
    },
    {
      "product": "CC1=CC(C)C=C1Br",
      "barrier": 195,
      "reaction_energy": 1,
      "error": 2,
      "type": "[1,5] shift of a group"
    },
    {
      "product": "C=C1C(Br)=CCC1C",
      "barrier": 329,
      "reaction_energy": 8,
      "error": 2,
      "type": "[1,5] hydrogen shift"
    }
  ]
}

{
  "reactant": "C=CC(=C)OC.CC(Br)N(C)C",
  "reactions_kj_mol": [
    {
      "product": "COC1=CCC(C)[N+](C)(C)C1.[Br-]",
      "barrier": 167,
      "reaction_energy": -42,
      "error": 4
    }
  ]
}

{
  "reactant": "CC([SiH3])Br.Cl",
  "reactions_kj_mol": [
    {
      "product": "CC(Br)[SiH2]Cl.[H][H]",
      "barrier": 139,
      "reaction_energy": -87,
      "error": 2
    },
    {
      "product": "CCBr.[SiH3]Cl",
      "barrier": 190,
      "reaction_energy": -102,
      "error": 2
    }
  ]
}

{
  "reactant": "BO.CN(C)CCBr",
  "reactions_kj_mol": [
    {
      "product": "CN(C)CC(Br)BO.[H][H]",
      "barrier": 187,
      "reaction_energy": 5,
      "error": 2
    },
    {
      "product": "CN(C)C([BH2-][OH2+])CBr",
      "barrier": 237,
      "reaction_energy": 41,
      "error": 2,
      "type": "addition"
    },
    {
      "product": "BOCN(C)C.CBr",
      "barrier": 252,
      "reaction_energy": 33,
      "error": 2
    }
  ]
}